Calculated reactions, lowest barriers found (gas phase, electronic energies; products apart; closed-shell steps only)

product, barrier, reaction energy (kcal/mol)

C/C=C/N(CN)CCO
C=CN(/C=C/C)CN.O	76.1 ± 0.6	11.9 ± 0.6  (loss of water)
CC1CN(CN)CCO1	77.5 ± 0.6	-8.3 ± 0.6
CC1CN(CCO)CN1	87.7 ± 0.6	-5.5 ± 0.7

---

CCNC(C=O)CF
C=C(C=O)NCC.F	61.6 ± 0.6	-0.7 ± 0.6  (loss of hydrogen fluoride)
CC=N.O/C=C/CF	61.6 ± 0.6	19.1 ± 0.6
CC/N=C/CF.[C-]#[O+].[H][H]	71.1 ± 0.6	29.6 ± 0.6
CCN/C(=C/O)CF	74.2 ± 0.6	5.8 ± 0.6  ([1,3] hydrogen shift)
O[C@@H]1CCN[C@H]1CF	82.0 ± 0.6	-7.7 ± 0.6
C=O.CC/N=C\CF	84.4 ± 2.1	28.0 ± 0.6  (loss of formaldehyde)
C.C=NC(C=O)CF	88.0 ± 2.1	17.8 ± 0.6  (loss of methane)
O=CCCNCCF	97.9 ± 0.6	0.6 ± 0.6